Easiest reactions found, calculated (gas phase, electronic energies; products apart; ±0.8 kcal/mol)

Reactions of CN1CC(C)(O)SSN=C1Cl

| product | barrier (kcal/mol) | reaction energy (kcal/mol) |
|---|---|---|
| CC(=O)CN(C)/C(Cl)=N\SS | 48 | +11 |
| C=C1CN(C)C(Cl)=NSS1.O | 73 | +16 |
| Cc1cn(C)c(Cl)nss1.O | 73 | +18 |
| CC(=O)SS/N=C(/Cl)N(C)C | 87 | +4 |
| C.CN1CC(=O)SSN=C1Cl | 92 | +10 |